Calculated reactions, lowest barriers found (gas phase, no zero-point energy; relative to separate molecules; ±0.4 kcal/mol)

From C#CCC(=O)C=C.C=CO
* C#CCC(=O)C(C)CC=O, barrier 25.8 kcal/mol, ΔE -35.7 kcal/mol
* C=CC(=O)C/C=C/CC=O, barrier 29.0 kcal/mol, ΔE -45.1 kcal/mol
* C#CCC(=O)C(C)OC=C, barrier 53.5 kcal/mol, ΔE -16.1 kcal/mol